Loss of formaldehyde, calculated (gas phase, no zero-point energy; products apart; closed-shell steps only; ±0.5 kcal/mol)

reaction energy, barrier in kcal/mol
CC1=CCCC1(O)C=O>>C=O.CC1=C(O)CC=C1  29.9  63.3
CO[C@@H]1N=C[C@H]1CN>>C=O.NCC1C=NC1  15.2  52.9
C/C(CF)=N\CO>>C=O.CC(=N)CF  14.6  46.2
C=C([SiH3])CO>>C=C[SiH3].C=O  19.9  90.2
CC(CO)C(=N)C=N>>C=O.CCC(=N)C=N  18.7  94.0
O=C1CCC1(S)CO>>C=O.OC1=C(S)CC1  33.1  45.3